Loss of ethanol, calculated (gas phase, no zero-point energy; products apart; closed-shell steps only; machine-learned potential, ±2 kJ/mol)

reaction energy in kJ/mol
C=C(OCC)C(O)O → C#CC(O)O.CCO: +161
CCOC(O)(CN)NC → C/N=C(\O)CN.CCO: +63
CCOC(O)(CN)NC → CCO.CNC(=O)CN: -10
CCO[C@@H](PC)[C@H](N)O → C/P=C\C(N)O.CCO: +67
CCOC(C)(S)C=S → CC(S)=C=S.CCO: +85
CCOC(C)(S)C=S → C=C(S)C=S.CCO: +52
CCOC(C)(S)C=S → CC(=S)C=S.CCO: +50
C=C(F)C(O)CCO → C=C(F)C=O.CCO: +61